[R]CC(O)COC: calculated barriers for 6 substituents R (gas phase, no zero-point energy; closed-shell steps only; lowest routes found; machine-learned potential)

R = propargyl: C#CCCC(O)COC → C#CCC.COCC=O

barrier, kcal/mol
C=C(C)CC(O)COC → C=C(C)C.COCC=O: 44.0 ± 0.4
COCC(O)Cc1ccccc1 → COCC=O.Cc1ccccc1: 88.2 ± 0.5
COCC(C)O → C.COCC=O: 91.3 ± 0.3
COCC(O)CF → CF.COCC=O: 92.0 ± 0.5
COCC(O)CS → COCC=O.CS: 92.8 ± 0.5
C#CCCC(O)COC → C#CCC.COCC=O: 93.2 ± 0.4